Calculated reaction path (gas phase, no zero-point energy; machine-learned potential, ±2 kJ/mol)

C=C(C)N(C)C#CO → CC1=[N+](C)[C-]=C(O)C1 (ring closure (ring of 5))

17
reactant, positions in Å
C -0.5 -1.8 0.3
C 0.2 -0.7 0.6
C 1.3 -0.7 1.6
N -0.0 0.5 -0.1
C 1.0 1.5 -0.2
C -1.0 0.5 -1.0
C -1.9 0.6 -1.8
O -2.8 0.6 -2.8
H -1.3 -1.9 -0.4
H -0.3 -2.7 0.9
H 1.1 0.1 2.4
H 1.3 -1.7 2.1
H 2.3 -0.5 1.2
H 0.6 2.4 -0.6
H 1.5 1.7 0.7
H 1.8 1.1 -0.9
H -3.6 1.0 -2.4

17
transition state, 111 kJ/mol above the reactant
C -0.8 -1.4 -0.0
C 0.2 -0.5 0.3
C 1.0 -0.6 1.6
N 0.3 0.6 -0.5
C 1.3 1.7 -0.3
C -0.7 0.8 -1.4
C -1.8 0.1 -1.2
O -2.7 -0.4 -2.0
H -0.9 -1.7 -1.0
H -1.1 -2.1 0.7
H 1.0 0.3 2.2
H 0.7 -1.4 2.2
H 2.1 -0.8 1.3
H 0.7 2.6 -0.1
H 1.9 1.4 0.6
H 1.9 1.8 -1.2
H -3.5 -0.5 -1.5

17
product, -9 kJ/mol relative to the reactant
C -1.0 -1.1 -0.1
C 0.2 -0.3 0.4
C 1.1 -0.7 1.5
N 0.2 0.7 -0.4
C 1.3 1.8 -0.3
C -0.8 0.9 -1.4
C -1.5 -0.2 -1.2
O -2.7 -0.5 -1.9
H -0.8 -2.1 -0.5
H -1.7 -1.2 0.7
H 1.1 0.1 2.3
H 0.8 -1.6 1.9
H 2.1 -0.8 1.1
H 0.8 2.7 -0.1
H 2.0 1.5 0.5
H 1.8 1.8 -1.2
H -3.1 -1.2 -1.5

Changing bonds at start, saddle and product (Å; atoms numbered as listed): C1-C7 3.54, 2.11, 1.50